[4+2] cycloaddition, calculated (gas phase, electronic energies; relative to separate molecules; machine-learned potential, ±0.8 kcal/mol)

(barrier, reaction energy; kcal/mol)
C=CCCBN.S=C1C=NPC1>>NBCCC1CN2C=C(CP2)S1  39.4  17.6
C=C(C#N)CN.ClC1=CCN=N1>>N#C[C@]1(CN)CN2C[C@H]1C(Cl)=N2  19.9  -23.4
C=CC(=C)C=C.CC1=CNSC1>>C=CC1=CC[C@]2(C)CSN[C@@H]2C1  25.7  -48.5
C#C/C=C(/N)F.CC(Br)/C=C/O>>C[C@H](Br)[C@H]1C=C=C[C@@](N)(F)[C@@H]1O  35.3  -17.3
C=CC(=C)NO.CC1(S)C=CN1>>C[C@]1(S)N[C@H]2CC(NO)=CC[C@H]21  21.1  -49.5
C=C(C#N)CN.ClC1=CCN=N1>>N#C[C@]1(CN)CN2C[C@@H]1C(Cl)=N2  23.6  -22.1